Calculated barriers (electronic energies, gas phase; closed-shell steps only; from a machine-learned potential)

C=C(CN)/C(CC)=N/C
1. C/N=C1\[C@@H](C)[C@@]1(C)CN; Ea = 3.15 ± 0.09 eV
2. C.C=NC(=C)C(=C)CN; Ea = 3.77 ± 0.03 eV


[SiH3]CNC1COCO1
1. OCOC/C=N/C[SiH3]; Ea = 2.13 ± 0.02 eV
2. C=C(NC[SiH3])OCO; Ea = 3.79 ± 0.02 eV
3. COCO/C=N/C[SiH3]; Ea = 3.90 ± 0.03 eV


CCC(C)/C(=C/O)C(C)(C)S
1. CCC(C)C(C=O)=C(C)C.S; Ea = 1.34 ± 0.03 eV
2. CC(C)=S.CCC(C)/C=C\O; Ea = 2.41 ± 0.09 eV
3. CC[C@@H](C)[C@H]1[C@@H](O)SC1(C)C; Ea = 2.83 ± 0.09 eV
4. C/C=C(/CO)C(C)(C)S.C=C; Ea = 2.85 ± 0.03 eV
5. CC/C(C)=C(\CO)C(C)(C)S; Ea = 3.29 ± 0.03 eV
6. CCCC/C(=C/O)C(C)(C)S; Ea = 5.99 ± 0.04 eV


N=C([O-])CBr
1. O=C1CN1.[Br-]; Ea = 0.97 ± 0.02 eV
2. [NH-]/C(O)=C\Br; Ea = 2.08 ± 0.02 eV
3. N/C([O-])=C/Br; Ea = 2.09 ± 0.02 eV